Partners for COCC#N: lowest computed barriers found (gas phase, electronic energies; reactants and products apart; closed-shell steps only; ±0.6 kcal/mol)

barrier and reaction energy in kcal/mol
formonitrile oxide → COCc1ncno1   16   -53
phosphine → COCC(=N)P   54   -8
trimethylamine → C/N=C(/COC)N(C)C   77   -7
water → COCC(=N)O   55   -12
phenol → COCC(=N)C1C=CC=CC1=O   31   9
hydrogen cyanide → COC=C=NC=N   46   20
dimethylamine → CNC.COC=C=N   42   29
performic acid → COC=C=NC(O)OO   51   28
boron trifluoride → COC/C(F)=N/B(F)F   33   12